CN(C)CC#N with 6 partners: lowest calculated barriers found (gas phase, electronic energies; relative to separate molecules; closed-shell steps only; from a machine-learned potential, ±3 kJ/mol)

| partner | products | barrier (kJ/mol) | reaction energy (kJ/mol) |
|---|---|---|---|
| acetic acid | CC(=O)OC(=N)CN(C)C | 98 | 1 |
| 1,3-butadiene | CN(C)CC1=NCC=CC1 | 116 | -94 |
| isoprene | C=CC(=C)CC(=N)CN(C)C | 158 | -26 |
| phosphine | CN(C)CC(=N)P | 219 | -25 |
| hydrazine | CN(C)CC(=N)NN | 221 | -75 |
| trimethylphosphine | CN(C)CC(=N)CP(C)C | 397 | -24 |